Computed reactions, easiest found (gas phase, electronic energies; machine-learned potential)

reaction, barrier, reaction energy (kJ/mol)
[SiH3]C1CSCS1>>C=CSCS[SiH3]  227 ± 2  18 ± 2
[SiH3]C1CSCS1>>[CH2-][S+]1CC([SiH3])S1  275 ± 9  182 ± 2
[SiH3]C1CSCS1>>C1CSCS[SiH2]1  283 ± 2  -98 ± 2
[SiH3]C1CSCS1>>[SiH3]C1C[S+]1C[S-]  292 ± 9  229 ± 2
[SiH3]C1CSCS1>>[SiH3]/C=C\SCS  302 ± 2  78 ± 2
[SiH3]C1CSCS1>>[SiH2]=CCSCS  312 ± 9  150 ± 2